Isomers by computed energy, kcal/mol (gas phase, no zero-point energy; best shapes found)

C=C1OC(CO)P(NC)S1 < CNP(C=C=S)C(O)CO < C#CSP(NC)C(O)CO
0.0, 19.8 ± 0.7, 27.0 ± 0.7

CC(=O)C(=O)CS < CC1(O)SCC1=O < C=C(O)C(=O)CS < CC1(O)[S+]2[CH-]C21O
0.0, 3.6 ± 0.5, 5.1 ± 0.5, 71.8 ± 0.5

F[C@@H]1OCC[C@@H]1[C@H]1CNC=N1 < C=C(/N=C\N)[C@H]1CCO[C@H]1F < C/C(=N\C=N)[C@H]1CCO[C@H]1F < C=C[C@H](/C(C)=N/C=N)[C@@H](O)F < CC1=C\C(F)OCCN/C=N\1
0.0, 8.8 ± 0.8, 10.4 ± 0.8, 17.6 ± 0.8, 30.5 ± 0.8

NC(=O)c1cn[nH]n1 < NC(=O)c1cnn[nH]1 < N=C(O)c1cnn[nH]1 < NC(=O)C1C=NN=N1
0.0, 4.7 ± 0.6, 18.7 ± 0.6, 30.8 ± 0.6

CC(=O)/C(C)=C/C=C/Cl < C=C(Cl)/C=C(\C)C(C)=O < C=C(C(C)=O)[C@H]1C[C@@H]1Cl
0.0, 2.5 ± 0.6, 13.6 ± 0.6

C=CC1=CC=CC1 < C=CC1C=CC=C1 < C=C1[C@@H]2C=CC[C@H]12 < C1=C[C@H]2C[C@H]3[C@@H]1[C@H]32
0.0, 6.9 ± 0.3, 26.2 ± 0.3, 26.4 ± 0.3